Easiest reactions found, calculated (gas phase, electronic energies; reactants and products apart; closed-shell steps only)

OCC(Br)c1ccco1
→ Br/C=C1\CC=CO1.C=O: barrier 56.3 ± 0.6 kcal/mol   ΔE +38.6 ± 0.6 kcal/mol  (loss of formaldehyde)
→ C=C(Br)c1ccco1.O: barrier 72.1 ± 0.6 kcal/mol   ΔE +11.1 ± 0.6 kcal/mol  (loss of water)
→ O[C@H]1[C@H](Br)[C@@]12C=CCO2: barrier 83.8 ± 0.6 kcal/mol   ΔE +34.4 ± 0.6 kcal/mol
→ C=C=CC(=O)C(Br)CO: barrier 91.9 ± 0.6 kcal/mol   ΔE +26.6 ± 0.6 kcal/mol
→ Br[C@H]1CO[C@@H]2CC=C1O2: barrier 93.5 ± 0.6 kcal/mol   ΔE +37.9 ± 0.6 kcal/mol
→ BrCc1ccco1.C=O: barrier 96.4 ± 0.6 kcal/mol   ΔE +21.0 ± 0.6 kcal/mol  (loss of formaldehyde)

* * *

N=CC=C=O
→ O=C1C=CN1: barrier 36.3 ± 0.4 kcal/mol   ΔE +10.4 ± 0.3 kcal/mol  (ring closure (ring of 4))
→ NC=C=C=O: barrier 50.5 ± 0.3 kcal/mol   ΔE +6.9 ± 0.4 kcal/mol  ([1,3] hydrogen shift)
→ C#CO.C#N: barrier 57.1 ± 0.3 kcal/mol   ΔE +45.3 ± 0.3 kcal/mol  (loss of hydrogen cyanide)
→ O=CC1C=N1: barrier 69.1 ± 2.1 kcal/mol   ΔE +27.2 ± 0.4 kcal/mol
→ N=CC#CO: barrier 95.7 ± 0.4 kcal/mol   ΔE +34.2 ± 0.3 kcal/mol

* * *

COC(Cl)ON.N=C=C1ONS1
→ COC=O.N=C(N)C1(Cl)ONS1: barrier 23.1 ± 0.9 kcal/mol   ΔE -94.2 ± 0.9 kcal/mol